Calculated reactions, lowest barriers found (gas phase, electronic energies; products apart; closed-shell steps only)

{"reactant": "C/N=C(/CC(F)(F)F)OC", "reactions_kj_mol": [{"product": "C.C=NC(=O)CC(F)(F)F", "reaction_energy": 3, "barrier": 282, "error": 3, "type": "loss of methane"}]}


{"reactant": "CO/C(C)=N/Cc1ccncc1", "reactions_kj_mol": [{"product": "C=C(OC)N1CC12C=CN=CC2", "reaction_energy": 229, "barrier": 286, "error": 4}, {"product": "C=C=NCc1ccncc1.CO", "reaction_energy": 163, "barrier": 336, "error": 4, "type": "loss of methanol"}, {"product": "CO[C@]1(C)NCC2=C=CN=C[C@@H]21", "reaction_energy": 306, "barrier": 392, "error": 4}]}


{"reactant": "CO/C(C)=N\\C[Si](C)(C)C", "reactions_kj_mol": [{"product": "C.CC(=O)/N=C\\[Si](C)(C)C", "reaction_energy": -1, "barrier": 279, "error": 3, "type": "loss of methane"}, {"product": "C=C=NC[Si](C)(C)C.CO", "reaction_energy": 140, "barrier": 296, "error": 3, "type": "loss of methanol"}]}


{"reactant": "CO/C(CCC(C)=O)=N/CC=O", "reactions_kj_mol": [{"product": "COC1(CCC(C)=O)N=CCO1", "reaction_energy": -2, "barrier": 213, "error": 4}, {"product": "CO/C(C/C=C(/C)O)=N/CC=O", "reaction_energy": 42, "barrier": 318, "error": 4, "type": "[1,3] hydrogen shift"}, {"product": "C=O.CC(=O)CC[C]NCC=O", "reaction_energy": 261, "barrier": 383, "error": 4, "type": "loss of formaldehyde"}]}


{"reactant": "CC/C(=N\\CC(C)=O)OC", "reactions_kj_mol": [{"product": "CC[C@]1(OC)N=C[C@@H](C)O1", "reaction_energy": 4, "barrier": 220, "error": 3}, {"product": "CCC1(OC)NC=C(C)O1", "reaction_energy": 18, "barrier": 312, "error": 3}, {"product": "C=C=O.C=NC(CC)OC", "reaction_energy": 171, "barrier": 345, "error": 3, "type": "loss of ketene"}, {"product": "C.CC/C(=N\\C=C=O)OC", "reaction_energy": 116, "barrier": 345, "error": 3, "type": "loss of methane"}, {"product": "C=O.CC[C]NCC(C)=O", "reaction_energy": 245, "barrier": 377, "error": 3, "type": "loss of formaldehyde"}]}


{"reactant": "COC/C(=N\\C[N+](=O)[O-])OC", "reactions_kj_mol": [{"product": "C=NC(COC)(OC)ON=O", "reaction_energy": 39, "barrier": 152, "error": 3, "type": "[2,3] sigmatropic shift"}, {"product": "COC/C(=N\\CON=O)OC", "reaction_energy": 9, "barrier": 210, "error": 3, "type": "[1,2] shift of a group"}, {"product": "C=N/C(=C/OC)OC.O=NO", "reaction_energy": 116, "barrier": 240, "error": 3}, {"product": "COC1=NCN(O)OC1OC", "reaction_energy": 8, "barrier": 240, "error": 9}, {"product": "COC/C(=N\\C=[N+](/[O-])O)OC", "reaction_energy": 41, "barrier": 267, "error": 3, "type": "[1,3] hydrogen shift"}, {"product": "COC1=NC[N+]([O-])(OC)OC1", "reaction_energy": 133, "barrier": 386, "error": 3}]}


{"reactant": "C=C(C)C/N=C(\\CCC(C)=O)OC", "reactions_kj_mol": [{"product": "C=C(C)C/N=C(\\C/C=C(\\C)O)OC", "reaction_energy": 50, "barrier": 289, "error": 4, "type": "[1,3] hydrogen shift"}]}


{"reactant": "CO/C(C)=N\\CC1CC1", "reactions_kj_mol": [{"product": "C.CC(=O)/N=C/C1CC1", "reaction_energy": -29, "barrier": 281, "error": 3, "type": "loss of methane"}]}


{"reactant": "CO/C(CC(C)=O)=N/CP(C)C", "reactions_kj_mol": [{"product": "CO[C@]1(/N=C/P(C)C)C[C@@]1(C)O", "reaction_energy": 123, "barrier": 220, "error": 4}, {"product": "C=C(O)C/C(=N\\CP(C)C)OC", "reaction_energy": 43, "barrier": 291, "error": 4, "type": "[1,3] hydrogen shift"}, {"product": "COC1=N[C@H](P(C)C)[C@@](C)(O)C1", "reaction_energy": -32, "barrier": 331, "error": 4}, {"product": "C=C=O.CO/C(C)=N/CP(C)C", "reaction_energy": 110, "barrier": 381, "error": 4, "type": "loss of ketene"}]}


{"reactant": "COC/N=C(\\CS(C)=O)OC", "reactions_kj_mol": [{"product": "COC[N-]/C(=C\\[S+](C)O)OC", "reaction_energy": 101, "barrier": 201, "error": 3, "type": "[1,3] hydrogen shift"}, {"product": "C=C(NCOC)OC.C=S=O", "reaction_energy": 99, "barrier": 202, "error": 3}, {"product": "[CH2-][S+](O)C/C(=N\\COC)OC", "reaction_energy": 121, "barrier": 214, "error": 3, "type": "[1,3] hydrogen shift"}, {"product": "C=N/C(=C\\S(C)=O)OC.CO", "reaction_energy": 113, "barrier": 219, "error": 3, "type": "loss of methanol"}, {"product": "C=NC(CS(C)=O)OC.C=O", "reaction_energy": 99, "barrier": 232, "error": 3, "type": "loss of formaldehyde"}, {"product": "[CH2-][S+](C)O/C(=N\\COC)OC", "reaction_energy": 103, "barrier": 264, "error": 3, "type": "[1,3] shift of a group"}]}


{"reactant": "CO/C(C[SiH3])=N\\CN", "reactions_kj_mol": [{"product": "C.N/C=N/C(=O)C[SiH3]", "reaction_energy": -80, "barrier": 272, "error": 2, "type": "loss of methane"}, {"product": "C.N/C=N\\C(=O)C[SiH3]", "reaction_energy": -87, "barrier": 282, "error": 2, "type": "loss of methane"}, {"product": "C[NH2+]C/N=C(\\[O-])C[SiH3]", "reaction_energy": 34, "barrier": 305, "error": 2, "type": "[1,5] shift of a group"}, {"product": "C=O.NC/N=C/C[SiH3]", "reaction_energy": 79, "barrier": 352, "error": 2, "type": "loss of formaldehyde"}]}


{"reactant": "CO/C(CC(F)F)=N\\CO", "reactions_kj_mol": [{"product": "C=O.COC(=N)CC(F)F", "reaction_energy": 45, "barrier": 204, "error": 3, "type": "loss of formaldehyde"}, {"product": "C.O=C(CC(F)F)/N=C/O", "reaction_energy": -64, "barrier": 265, "error": 3, "type": "loss of methane"}, {"product": "C.O=C(CC(F)F)/N=C\\O", "reaction_energy": -76, "barrier": 276, "error": 3, "type": "loss of methane"}, {"product": "C=O.OC/N=C/CC(F)F", "reaction_energy": 83, "barrier": 352, "error": 3, "type": "loss of formaldehyde"}]}